Dissociation, calculated (electronic energies, gas phase; products in contact; from a machine-learned potential)

(barrier, reaction energy; eV)
C=C(CN)N(CC)OS | C=C(CN)[N-]CC.O=[SH+] | 1.04 ± 0.09 | 0.43 ± 0.03
CNC(C)(N)Cl | CNC(C)=[NH2+].[Cl-] | 0.19 ± 0.02 | -0.25 ± 0.02
NCC(=C=O)C(=O)C#CCl | C=[NH2+].O=C=C=C([O-])C#CCl | 2.25 ± 0.03 | 2.11 ± 0.03
C[C@@]1(S)NCC[C@H](O)S1 | CC1=[NH+]CCC(O)S1.[SH-] | 0.95 ± 0.03 | 0.94 ± 0.03
N#CC1(N)NCCS1 | [C-]#N.[NH2+]=C1NCCS1 | 1.42 ± 0.02 | 0.53 ± 0.03
C[C@@H]1CCO[C@H](Br)N1 | CC1CCOC=[NH+]1.[Br-] | 0.24 ± 0.03 | -0.09 ± 0.03